Computed reactions and barriers (gas phase, no zero-point energy; relative to separate molecules; products apart, ions in contact; closed-shell steps only)

reactant: C(=N[NH2:3])=C1CC1.C=C[C:1](=N)[Cl:2]
product: C=C[C:1](=N)[NH:3]N=C=C1CC1.[ClH:2]
bonds: broken C1–Cl2, N3–H4; formed C1–N3, Cl2–H4
reaction energy: -29 ± 3 kJ/mol
barrier: 131 ± 3 kJ/mol

reactant: C=C(Br)O[C:1]#[C:2]C(N)[C:3]#C[NH2:4]
product: C=C(Br)O/[CH:1]=[C:2]1\C(N)[C:3]1=C=[NH:4]
bonds: broken N4–H5; formed C1–H5, C2–C3
reaction energy: -60 ± 3 kJ/mol
barrier: 197 ± 3 kJ/mol

reactant: C=C(Br)OC#C[CH:1](N)[C:2]#CN
product: C=C(Br)OC#C/[C:1](N)=[CH:2]\[C]N
bonds: broken C1–H3; formed C2–H3
reaction energy: -15 ± 3 kJ/mol
barrier: 246 ± 3 kJ/mol

reactant: C=C(Br)OC#[C:1][CH:2](C#CN)[NH2:3]
product: C=C(Br)OC#[CH:1].NC#C[CH:2]=[NH:3]
bonds: broken C1–C2, N3–H4; formed C1–H4
reaction energy: 77 ± 3 kJ/mol
barrier: 278 ± 3 kJ/mol

reactant: C=C(Br)OC#CC(N)[C:1]#C[NH2:2]
product: C=C(Br)OC#CC(N)[CH:1]=C=[NH:2]
bonds: broken N2–H3; formed C1–H3
reaction energy: -54 ± 3 kJ/mol
barrier: 316 ± 3 kJ/mol

reactant: CC(=C=C[NH:2]O)[NH2:1]
product: CC(=C=C[N-:2]O)[NH3+:1]
bonds: broken N2–H3; formed N1–H3
reaction energy: 142 ± 2 kJ/mol
barrier: 174 ± 2 kJ/mol

reactant: CC(N)=[C:1]=C[NH:2]O
product: C/C(N)=[CH:1]/C=[N:2]/O
bonds: broken N2–H3; formed C1–H3
reaction energy: -152 ± 2 kJ/mol
barrier: 184 ± 2 kJ/mol

reactant: CC(N)=C=[CH:1][NH:2][OH:3]
product: CC(N)=C=[C:1]=[NH:2].[OH2:3]
bonds: broken C1–H4, N2–O3; formed O3–H4
reaction energy: -114 ± 2 kJ/mol
barrier: 294 ± 9 kJ/mol

reactant: C[C@@H]1N=[CH:2][C@H:3]1F.N=C(S)CO[NH2:1]
product: CC([N+]#[CH:2])[CH2:3]F.N=C(S)CO[NH-:1]
bonds: broken N1–H4, C2–C3; formed H4–C3
reaction energy: 192 ± 9 kJ/mol
barrier: 307 ± 9 kJ/mol

reactant: NSC(C[C:2](N)=[CH2:1])[SH:3]
product: NS[C@H]1C[C@@:2](N)([CH3:1])[S:3]1
bonds: broken S3–H4; formed C1–H4, C2–S3
reaction energy: -21 ± 2 kJ/mol
barrier: 107 ± 2 kJ/mol

reactant: C=C(N)C[CH:1](S)[S:2][NH2:3]
product: C=C(N)C[C:1](S)=[S:2].[NH3:3]
bonds: broken C1–H4, S2–N3; formed N3–H4
reaction energy: 1 ± 2 kJ/mol
barrier: 229 ± 2 kJ/mol

reactant: CN[C@:1]1(C#CN)[C@H](F)[S:2]1
product: CN[C:1](=C=C=[NH2+])C(F)[S-:2]
bonds: broken C1–S2
reaction energy: 22 ± 3 kJ/mol
barrier: 38 ± 3 kJ/mol